[R]C(C)=N with hydrogen cyanide (addition): computed barriers against R (electronic energies, gas phase; relative to separate molecules; closed-shell steps only; lowest routes found; machine-learned potential)

R = cyano: C#N.CC(=N)C#N → C/C(C#N)=N/C=N

| R | barrier (kJ/mol) | reaction energy (kJ/mol) |
|---|---|---|
| H | 215 ± 2 | -32 ± 2 |
| acetyl | 219 ± 2 | -20 ± 2 |
| trimethylsilyl | 201 ± 3 | -39 ± 3 |
| 4-pyridyl | 214 ± 3 | -27 ± 3 |
| fluoro | 243 ± 2 | -28 ± 2 |
| cyano | 215 ± 2 | -34 ± 2 |
| chloro | 232 ± 2 | -32 ± 2 |